Calculated reactions (gas phase, electronic energies; products apart; from a machine-learned potential)

reactant: C[C:5](C)=C([BH2:1])[S:2][CH2:3][CH3:4]
product: C[CH:5](C)C1=[S+:2][BH2-:1]1.[CH2:3]=[CH2:4]
bonds: broken S2-C3, C4-H6; formed B1-S2, C5-H6
barrier: 51.9 ± 0.6 kcal/mol
reaction energy: 22.8 ± 0.6 kcal/mol

reactant: CC(=C([BH2:1])[S:2][CH2:3]C)[CH3:4]
product: CC(C1=[S+:2][BH2-:1]1)=[CH2:4].C[CH3:3]
bonds: broken S2-C3, C4-H5; formed B1-S2, C3-H5
barrier: 69.1 ± 0.6 kcal/mol
reaction energy: 14.6 ± 0.6 kcal/mol

reactant: C[CH2:3][S:2]C([BH2:1])=[C:4](C)C
product: C[CH2:3][C:4](C)(C)C1=[S+:2][BH2-:1]1
bonds: broken S2-C3; formed B1-S2, C3-C4
barrier: 73.6 ± 2.1 kcal/mol
reaction energy: -4.0 ± 0.6 kcal/mol

reactant: BC(=C(C)C)[S:1][CH2:2][CH3:3]
product: BC(=C(C)C)[SH:1].[CH2:2]=[CH2:3]
bonds: broken S1-C2, C3-H4; formed S1-H4
barrier: 74.4 ± 2.1 kcal/mol
reaction energy: 24.0 ± 0.6 kcal/mol

reactant: B[C:1](SC[CH3:2])=[C:3](C)C
product: B[CH:1]1SC[CH2:2][C:3]1(C)C
bonds: broken C2-H4; formed C1-H4, C2-C3
barrier: 79.0 ± 0.6 kcal/mol
reaction energy: -11.3 ± 0.6 kcal/mol